Isomers by computed energy, kcal/mol (gas phase, no zero-point energy; best shapes found; machine-learned potential)

| isomer | energy |
|---|---|
| O=C1C(=S)CC1=S | 0.0 |
| O=C=C([S-])CC#[S+] | 29.6 ± 2.1 |
| O=C1[C@@]23C[C@@]12SS3 | 34.2 ± 0.5 |

---

| isomer | energy |
|---|---|
| O=NSC1=NSC=N/C1=C/S | 0.0 |
| O=NSC1=C(C=S)N=CSN1 | 5.0 ± 0.8 |
| O=NSC1=NSCN=C1C=S | 6.2 ± 0.8 |
| O=NSC1=NSCNC1=C=S | 13.5 ± 0.8 |
| O=NSC1N=[S+]C=N/C1=C/[S-] | 17.1 ± 0.8 |

---

| isomer | energy |
|---|---|
| CP(C)(=O)CC1CC1 | 0.0 |
| C=P(C)(O)CC1CC1 | 36.2 ± 0.6 |
| CP(C)(O)=CC1CC1 | 37.5 ± 0.6 |
| C=CCOP(=C)(C)C | 40.7 ± 0.6 |
| CP1(C)(O)CC12CC2 | 60.9 ± 0.6 |

---

| isomer | energy |
|---|---|
| C=NC(=S)CC(C)(O)O | 0.0 |
| CC(=O)ON(C)C(C)=S | 14.9 ± 0.6 |
| CN1OC(C)(O)CC1=S | 14.9 ± 0.6 |
| CC(=O)CC(=S)N(C)O | 18.4 ± 0.6 |
| CC(=O)C/C(S)=[N+](/C)[O-] | 32.9 ± 0.7 |

---

| isomer | energy |
|---|---|
| N#CC1COC=N1 | 0.0 |
| CC(=O)/N=C\C#N | 1.1 ± 0.5 |
| N#CC1N=CCO1 | 9.2 ± 0.5 |
| N#C/C=N/CC=O | 14.7 ± 0.5 |
| N#CC/N=C\C=O | 17.4 ± 0.5 |
| N#C/C=N\C1CO1 | 33.2 ± 0.5 |
| N=C=C/N=C1\CO1 | 60.7 ± 0.5 |
| C1=CN=CCON=1 | 87.8 ± 0.5 |

---

| isomer | energy |
|---|---|
| CP(C)CP(C)(C)=O | 0.0 |
| CCP(C)(=O)P(C)C | 4.5 ± 0.6 |
| CP(C)C=P(C)(C)O | 29.2 ± 0.6 |
| CP1CP(C)(C)(C)O1 | 29.4 ± 0.6 |
| C=P(C)(O)CP(C)C | 38.0 ± 0.6 |
| CP1CP(C)(C)(O)C1 | 45.7 ± 0.6 |
| CP1CO[PH](C)(C)C1 | 52.3 ± 0.6 |